Loss of ethane, calculated (gas phase, electronic energies; products apart; closed-shell steps only; machine-learned potential)

(barrier, reaction energy; kcal/mol)
CC/C(=N/CS)C(C)(C)S>>CC.CC1(C)S/C1=N\CS  74 ± 1  +14 ± 1
CCC/C(C)=N\O>>C=C(C)N=O.CC  80 ± 1  +37 ± 1
CCC(S)(Cl)SCB(C)C>>CB(C)CSC(=S)Cl.CC  82 ± 1  +13 ± 1
CCC1(O)CCCO1>>CC.O=C1CCCO1  84 ± 1  +2 ± 1
CCO[C@@H](C)[C@](C)(F)[SiH3]>>CC.CC(=O)C(C)(F)[SiH3]  87 ± 1  0 ± 1
CCC([SiH3])CCN>>CC.NC/C=C/[SiH3]  88 ± 2  +19 ± 1
C#CC(O)(Cl)CC>>C#CC(=O)Cl.CC  92 ± 1  +12 ± 1
CCC(C)(N)/N=C1\OS1>>CC.CC(=N)/N=C1\OS1  102 ± 1  +16 ± 1
C=CNC(C)CC>>C=C/N=C\C.CC  103 ± 1  +21 ± 1
CCC(C)(CC)[C@@H](C)[C@@H](C)Cl>>C=C(CC)[C@@H](C)[C@@H](C)Cl.CC  111 ± 1  +16 ± 1